Calculated reactions (gas phase, electronic energies; relative to separate molecules; closed-shell steps only; machine-learned potential, ±0.8 kcal/mol)

**CC1=CNOC1.N=CC(O)CO**

| product | barrier (kcal/mol) |
|---|---|
| C[C@@]1([C@@H](N)[C@H](O)CO)C=NOC1 | 23 |

**C/[N+](=C\C1CO1)C(C)(C)C**

| product | barrier (kcal/mol) |
|---|---|
| C.CC(C)=[N+](C)[C@@H]1[C@@H]2O[C@@H]21 | 105 |

**N=CCCCl.S=CCC(S)Cl**

| product | barrier (kcal/mol) |
|---|---|
| SC(Cl)CCSN/C=C/CCl | 31 |
| N=CC[C@@H](Cl)[C@H](S)C[C@@H](S)Cl | 63 |

**C1C[SiH2]CN1.C=N[Si](C)(N)S**

| product | barrier (kcal/mol) |
|---|---|
| C=N[Si@@](C)(S)N[Si@H]1CCNC1.[H][H] | 42 |
| C=N[Si](C)(S)N[SiH2]CCNC | 44 |
| C=N[Si](C)(S)N[SiH2]CNCC | 46 |